Computed reactions, easiest found (electronic energies, gas phase; reactants and products apart; closed-shell steps only; machine-learned potential)

# C=C1CC(F)C1.OC=C=C(O)Cl
* CC1=CC(F)C1.O=C/C=C(/O)Cl, barrier 28.3 ± 0.9 kcal/mol, reaction energy -27.8 ± 0.8 kcal/mol
* OC=C=C(Cl)OC[C@H]1C[C@H](F)C1, barrier 51.8 ± 0.8 kcal/mol, reaction energy -15.3 ± 0.8 kcal/mol  (addition)

---

# C=N[C@@](O)(S)/C(C)=C/[C@@H](C)Br
* C=[NH+][C@@](O)([S-])/C(C)=C/[C@@H](C)Br, barrier 28.6 ± 0.8 kcal/mol, reaction energy 16.2 ± 0.8 kcal/mol  ([1,3] hydrogen shift)
* Br.C=NC(O)(S)C(=C)/C=C/C, barrier 35.2 ± 0.8 kcal/mol, reaction energy 23.9 ± 0.8 kcal/mol  (loss of hydrogen bromide)
* C=NC(=O)/C(C)=C/C(C)Br.S, barrier 39.6 ± 0.8 kcal/mol, reaction energy 1.8 ± 0.8 kcal/mol  (loss of hydrogen sulfide)
* C=NC(=S)/C(C)=C/C(C)Br.O, barrier 44.7 ± 0.8 kcal/mol, reaction energy 4.4 ± 0.8 kcal/mol  (loss of water)
* C[C@@H](Br)[C@H]1CN=C(O)[C@@]1(C)S, barrier 53.5 ± 0.8 kcal/mol, reaction energy -31.1 ± 0.8 kcal/mol
* C=C1[C@@H]([C@@H](C)Br)CN[C@@]1(O)S, barrier 62.5 ± 0.8 kcal/mol, reaction energy -13.0 ± 0.8 kcal/mol
* C/N=C(/O)S.CC#CC(C)Br, barrier 63.8 ± 0.8 kcal/mol, reaction energy 24.1 ± 0.8 kcal/mol

---

# C[C@@H]1[C@@H]2ON=CN12
* C=CC1N=CNO1, barrier 34.2 ± 0.6 kcal/mol, reaction energy -6.1 ± 0.5 kcal/mol
* CC(C=O)N=C=N, barrier 70.5 ± 0.5 kcal/mol, reaction energy -45.4 ± 0.5 kcal/mol
* C/C=C1/N=CNO1, barrier 96.1 ± 0.5 kcal/mol, reaction energy -14.7 ± 0.5 kcal/mol

---

# COC1=C(F)C=C=CC1
* C#C/C=C(/F)C(=C)OC, barrier 25.9 ± 0.6 kcal/mol, reaction energy -14.0 ± 0.6 kcal/mol  (ring opening)
* COC12CC=C1C=C2F, barrier 42.4 ± 0.6 kcal/mol, reaction energy 25.3 ± 0.6 kcal/mol  (ring closure (ring of 4))

---

# C/N=C(/N)Br
* Br.CN=C=N, barrier 24.7 ± 0.4 kcal/mol, reaction energy 20.6 ± 0.4 kcal/mol  (loss of hydrogen bromide)
* CNC(=N)Br, barrier 49.6 ± 0.3 kcal/mol, reaction energy -0.3 ± 0.4 kcal/mol  ([1,3] hydrogen shift)

---

# C=C(CCNC)SN(C)S
* CNCC/C(C)=[S+]/N(C)[S-], barrier 20.8 ± 0.7 kcal/mol, reaction energy 18.4 ± 0.7 kcal/mol  ([1,5] hydrogen shift)
* CNCCC1CSN(C)S1, barrier 56.9 ± 0.8 kcal/mol, reaction energy -16.8 ± 0.7 kcal/mol

---

# C#CC(=O)C1(C)CO1
* C#CC(=O)C(=C)CO, barrier 64.8 ± 0.3 kcal/mol, reaction energy -11.0 ± 0.3 kcal/mol
* CC(=O)CC=C=C=O, barrier 81.2 ± 2.0 kcal/mol, reaction energy -23.6 ± 0.3 kcal/mol

---

# CC(C)(CCl)CC=O
* C=C(C)CCl.C=CO, barrier 61.4 ± 0.6 kcal/mol, reaction energy 33.1 ± 0.6 kcal/mol
* C=CO.CC(C)=CCl, barrier 63.4 ± 0.6 kcal/mol, reaction energy 31.4 ± 0.6 kcal/mol
* CCC(C)(Cl)CC=O, barrier 67.3 ± 0.6 kcal/mol, reaction energy -0.6 ± 0.6 kcal/mol
* CC(C)(/C=C/O)CCl, barrier 69.3 ± 0.6 kcal/mol, reaction energy 9.0 ± 0.6 kcal/mol  ([1,3] hydrogen shift)
* CC(C)(Cl)CCC=O, barrier 70.4 ± 0.6 kcal/mol, reaction energy -2.5 ± 0.6 kcal/mol
* CC(C)(C)CC(=O)Cl, barrier 78.3 ± 0.6 kcal/mol, reaction energy -11.4 ± 0.6 kcal/mol
* CC1(C)C[C@@H](O)[C@@H]1Cl, barrier 90.1 ± 0.6 kcal/mol, reaction energy 9.4 ± 0.6 kcal/mol